Computed reactions, easiest found (gas phase, electronic energies; products apart; closed-shell steps only)

Reactant: CP(C)C1C=CCCC1
Product: C1=CCCCC1.C=PC
Barrier: 2.10 ± 0.03 eV
Reaction energy: +1.33 ± 0.03 eV

Reactant: CP(C)C1C=CCCC1
Product: C1=CCCC=C1.CPC
Barrier: 2.72 ± 0.03 eV
Reaction energy: +1.14 ± 0.03 eV

Reactant: CP(C)C1C=CCCC1
Product: C=CCC(C=C)P(C)C
Barrier: 3.87 ± 0.03 eV
Reaction energy: +1.02 ± 0.03 eV

Reactant: CP(C)C1C=CCCC1
Product: C=CCC/C=C/P(C)C
Barrier: 3.88 ± 0.03 eV
Reaction energy: +0.92 ± 0.03 eV

Reactant: CP(C)C1C=CCCC1
Product: CP1C[C@H]2CCCC[C@H]21
Barrier: 4.20 ± 0.03 eV
Reaction energy: +0.04 ± 0.03 eV

Reactant: CP(C)[C@H]1CCC=C[C@H]1C(N)=O
Product: CP(C)[C@H]1CCC=C[C@H]1C(=N)O
Barrier: 2.15 ± 0.04 eV
Reaction energy: +0.47 ± 0.04 eV

Reactant: CP(C)[C@H]1CCC=C[C@H]1C(N)=O
Product: CP(C)[C@H]1CC=CC[C@H]1C(N)=O
Barrier: 3.23 ± 0.09 eV
Reaction energy: -0.02 ± 0.04 eV

Reactant: CP(C)[C@H]1CCC=C[C@H]1C(N)=O
Product: CP(C)C1CC=CCC1.N=C=O
Barrier: 3.92 ± 0.04 eV
Reaction energy: +0.68 ± 0.04 eV

Reactant: CP(C)[C@H]1CCC=C[C@H]1C(N)=O
Product: C=CCC/C=C(\C(N)=O)P(C)C
Barrier: 4.26 ± 0.04 eV
Reaction energy: +0.78 ± 0.04 eV

Reactant: CP(C)[C@H]1CCC=C[C@H]1C(N)=O
Product: C=C/C=C(/C(N)=O)C(C)P(C)C
Barrier: 4.59 ± 0.09 eV
Reaction energy: +0.65 ± 0.04 eV

Reactant: CC#C[C@H]1CCC=C[C@H]1[N+](=O)[O-]
Product: CC#C[C@@H]1C=C[C@H](ON=O)CC1
Barrier: 1.85 ± 0.04 eV
Reaction energy: +0.07 ± 0.04 eV

Reactant: CC#C[C@H]1CCC=C[C@H]1[N+](=O)[O-]
Product: CC#CC1CCC=C/C1=[N+](/[O-])O
Barrier: 2.83 ± 0.04 eV
Reaction energy: +0.26 ± 0.04 eV

Reactant: CC#C[C@H]1CCC=C[C@H]1[N+](=O)[O-]
Product: CC#C/C=C/C=C\CCON=O
Barrier: 4.37 ± 0.09 eV
Reaction energy: +0.78 ± 0.04 eV

Reactant: C1=CC(C2CC2)CCC1
Product: C=CCC1C=CCCC1
Barrier: 3.10 ± 0.09 eV
Reaction energy: -0.23 ± 0.02 eV

Reactant: C1=CC(C2CC2)CCC1
Product: C=C(C)C1C=CCCC1
Barrier: 3.18 ± 0.09 eV
Reaction energy: -0.35 ± 0.02 eV

Reactant: C1=CC(C2CC2)CCC1
Product: C1=CC1.C1=CCCCC1
Barrier: 3.22 ± 0.02 eV
Reaction energy: +2.26 ± 0.02 eV

Reactant: C1=CC(C2CC2)CCC1
Product: C1=CCCC=C1.C1CC1
Barrier: 3.80 ± 0.02 eV
Reaction energy: +1.01 ± 0.02 eV